Calculated reactions and barriers (electronic energies, gas phase; products apart; ±0.6 kcal/mol)

CC1=C(F)[CH:1]2C1=C(C)[O:2]2>>CC1=C(F)[CH:1]=C1C(C)=[O:2]
broken C1-O2
barrier 8 kcal/mol   reaction energy -24 kcal/mol

CC1=C(F)[CH:2]2OC(C)=[C:1]12>>CC1=[C:1]=C(C)C(F)=[CH:2]O1
broken C1-C2
barrier 28 kcal/mol   reaction energy -29 kcal/mol

C[C:1]1=[C:2]2C(O1)[C:4](F)=[C:3]2C>>C[C@:1]12O[C@@H]3[C@:2]14[C@:3]2(C)[C@:4]34F
formed C1-C3, C2-C4
barrier 29 kcal/mol   reaction energy 15 kcal/mol

CC1=[C:2](F)C2OC([CH3:1])=C12>>CC1=C2C(=[CH2:1])O[C@H]2[C@@H:2]1F
broken C1-H3; formed C2-H3
barrier 55 kcal/mol   reaction energy -4 kcal/mol

CO[CH:2](C#[CH:1])[O:3][PH:4]C>>CO[CH:2]=C=[CH2:1].C[P:4]=[O:3]
broken C2-O3, P4-H5; formed C1-H5
barrier 34 kcal/mol   reaction energy 6 kcal/mol

C#C[CH:1]([O:2]C)[O:3][PH:4]C>>C#C[CH:1]=[O:3].C[O:2][PH:4]C
broken C1-O2, O3-P4; formed O2-P4
barrier 41 kcal/mol   reaction energy 11 kcal/mol

CPO[CH:2](C#[CH:1])[O:3][CH3:4]>>CPO[CH:2]=C=[CH2:1].[O:3]=[CH2:4]
broken C2-O3, C4-H5; formed C1-H5
barrier 47 kcal/mol   reaction energy 11 kcal/mol

CPO[CH:2](C#[CH:1])[O:3]C>>CPO[CH:2]=C=[CH:1][O:3]C
broken C2-O3; formed C1-O3
barrier 67 kcal/mol   reaction energy -3 kcal/mol

COC(OP[CH3:3])[C:2]#[CH:1]>>COC1OP[CH2:3][C:2]1=[CH2:1]
broken C3-H4; formed C1-H4, C2-C3
barrier 76 kcal/mol   reaction energy -37 kcal/mol